Addition, calculated (gas phase, no zero-point energy; relative to separate molecules; closed-shell steps only; machine-learned potential)

barrier in kcal/mol
- C=P.S/C=C\CCl → CPC(S)/C=C/Cl: 18.6 ± 0.5
- C=P.CC#C/C=C/CCl → CPC(C)=C=C=CCCl: 20.1 ± 0.6
- C=CCCl.C=CO → O=CCCCCCl: 27.5 ± 0.5
- F/C=C\CCl.[N-]=[N+]=N → [N-]=[N+]=NC(F)CCCl: 28.4 ± 0.6
- C=CO.CC/C=C/CCl → CCCC(CCl)CC=O: 29.6 ± 0.6
- C#N.C=CC/C=C\CCl → C=C/C=C/C(C=N)CCl: 35.7 ± 0.7
- O=[N+]([O-])/C=C/CCl.P → ON(/C=C/CCl)OP: 35.9 ± 2.1
- ClC/C=C/c1ccc(Cl)cc1.F → FC(CCCl)c1ccc(Cl)cc1: 47.4 ± 0.8
- C/C=C\CCl.[SiH4] → CCC([SiH3])CCl: 50.9 ± 0.4
- COC(=O)/C=C\CCl.c1cc[nH]c1 → COC(=O)/C(=C\CCl)C1C=CCN1: 60.6 ± 0.9